Calculated reactions (electronic energies, gas phase; machine-learned potential, ±0.6 kcal/mol)

C[C:2](C)([O+:1]=C=NC[SiH3])[CH3:3]>>C[CH:2](C)[CH2:3][O+:1]=C=NC[SiH3]
broken O1-C2, C3-H4; formed O1-C3, C2-H4
barrier 27.4 kcal/mol, ΔE = 10.6 kcal/mol

CC(C)(C)[O+]=[C:2]=[N:1]C[SiH3:3]>>CC(C)(C)O/[CH:2]=[N+:1]1/C[SiH2:3]1
broken Si3-H4; formed N1-Si3, C2-H4
barrier 32.5 kcal/mol, ΔE = -12.0 kcal/mol

CC(C)(C)[O+]=C=[N:2][CH2:1][SiH3:3]>>CC(C)(C)[O+]=C=[N:2][SiH2:3][CH3:1]
broken C1-N2, Si3-H4; formed C1-H4, N2-Si3
barrier 47.1 kcal/mol, ΔE = -39.4 kcal/mol

CC(C)([O+]=[C:3]=[N:2][CH2:1][SiH3:4])[CH3:5]>>CC1(C)O[CH:3]([N+:2](=[CH2:1])[SiH3:4])[CH2:5]1
broken C1-Si4, C5-H6; formed N2-Si4, C3-C5, C3-H6
barrier 71.1 kcal/mol, ΔE = -11.6 kcal/mol

CC(C)(C)[O+:2]=[C:1]=NC[SiH3:3]>>CC(C)(C)[OH+:2][C:1]1=NC[SiH2:3]1
broken Si3-H4; formed C1-Si3, O2-H4
barrier 72.3 kcal/mol, ΔE = 17.2 kcal/mol